Calculated reaction energies (gas phase, electronic energies; reactants and products apart; ±0.8 kcal/mol)

reaction, reaction energy (kcal/mol)
C#CO[SiH2]C.C/[NH+]=C/C(=O)[S-]>>C/N=C/C(=S)O[SiH2]C.C=C=O  -37.9
C#CO[SiH2]C.C/[NH+]=C/C(=O)[S-]>>C=C(O[SiH2]C)OC(=S)/C=N/C  -44.2